Calculated relative energies of isomers, kcal/mol (gas phase, electronic energies; best shapes found; machine-learned potential, ±0.5 kcal/mol)

| isomer | energy |
|---|---|
| CC/C(F)=C(C)\C(S)=C\O | 0.0 |
| C=C(F)/C(C)=C(/S)C(C)O | 6.7 |
| C/C=C(S)/C(C)=C(/F)CO | 6.9 |
| C/C(F)=C(/C)[C@@]1(S)O[C@H]1C | 13.2 |

| isomer | energy |
|---|---|
| CC1NN(C)S1 | 0.0 |
| C/N=[NH+]/C(C)[S-] | 2.4 |
| C/C=[NH+]/N(C)[S-] | 6.6 |
| C/N=S1\NC1C | 7.6 |
| C/C=[NH+]\N(C)[S-] | 14.3 |
| C[C-]1N[NH+](C)S1 | 65.5 |

| isomer | energy |
|---|---|
| C=C1C(=N)C=C1C | 0.0 |
| C=CC(=N)C#CC | 6.3 |
| C=C=C=C(N)C=C | 17.7 |
| C=C=C(N)C#CC | 26.3 |
| C=C=C1C(C)=C1N | 43.6 |
| C=C=C=C([NH3+])[C-]=C | 87.3 |

| isomer | energy |
|---|---|
| C=CSC/C(C=N)=C/C | 0.0 |
| C=CSC/C(C=C)=N\C | 6.2 |
| C=CSCC1(C=C)CN1 | 16.6 |
| C=CSC[C-](C=C)[NH+]=C | 29.7 |
| C=[C-]C1(CSC=C)C[NH2+]1 | 80.5 |

| isomer | energy |
|---|---|
| CCC/N=C(\Br)C(C)=S | 0.0 |
| CC/C=N/C(Br)=C(\C)S | 0.1 |
| C=C(S)/C(Br)=N/CCC | 1.1 |
| C=C1SC1(Br)NCCC | 18.3 |

| isomer | energy |
|---|---|
| CCC(Cl)C1=CB1 | 0.0 |
| B=C1CCCC1Cl | 10.1 |
| BCCC(Cl)C#C | 22.5 |